Isomers by computed energy, kcal/mol (gas phase, electronic energies; best shapes found)

isomer,energy
C/C(F)=C/C1=NNC1=O,0.0
C/C(F)=C/C(=C=O)N=N,5.7 ± 0.6
C=C(F)C=C=NNC=O,7.5 ± 0.6
C/C(F)=C/C1=C(O)N=N1,27.0 ± 0.6

isomer,energy
CO[C@@]1(N)C(C)=NC[C@H]1[SiH3],0.0
C/C=N/CC([SiH3])C(=N)OC,7.4 ± 0.7
COC(=N)/C(C)=N\CC[SiH3],8.6 ± 0.7
CO[C@@]12N[C@]1(C)NC[C@H]2[SiH3],20.0 ± 0.7

isomer,energy
O=C([O-])CCO,0.0
[O-]/C(O)=C\CO,26.4 ± 0.2
[O-]/C(O)=C/CO,27.2 ± 0.2
O=C(O)CC[O-],33.9 ± 0.2
[O-][C@@]1(O)C[C@H]1O,55.6 ± 0.2

isomer,energy
C=N[C@@]1(O)OCN[C@@H]1C,0.0
C=NC(=O)C(C)NCO,2.3 ± 0.6
C=CNCO/C(O)=N/C,4.8 ± 0.6
C=NC(C)C(O)(O)N=C,7.7 ± 0.7
C/C=N\CO/C(O)=N\C,8.3 ± 0.6

isomer,energy
CCC(=O)[O-],0.0
C/C=C(\[O-])O,24.7 ± 0.2
C=C([O-])OC,37.5 ± 0.2
[O-]C1(O)CC1,55.1 ± 0.2

isomer,energy
C=C(OC)/C(OC)=C(\S)C=O,0.0
C=C(OC)/C(OC)=C(/[S-])C=[OH+],32.1 ± 2.1
C=C(OC)[C@@]1(OC)C(=S)[C@H]1O,36.3 ± 0.8

isomer,energy
CC(=O)[O-],0.0
C=C([O-])O,23.5 ± 0.2
O=CC[O-],48.5 ± 0.2

isomer,energy
CN=C=C(F)C#N,0.0
N#C/C(F)=C1\CN1,7.1 ± 0.5
N#C[C@@]1(F)[C@H]2CN21,11.5 ± 0.5
N=C1CN=C=C1F,41.9 ± 2.1
N=C=C(F)C1=CN1,63.1 ± 0.5

isomer,energy
C#C/N=C/C=C(\Cl)OC=O,0.0
C#C/N=C/C=C(/Cl)OC=O,0.1 ± 0.7
C#C/[N+]([O-])=C/C=C(/Cl)C=O,48.6 ± 0.7
C#CN1C=C[C@@]2(Cl)O[C@H]2O1,58.8 ± 0.7

isomer,energy
CCC(C)(C)S(C)=O,0.0
[CH2-][S+](O)C(C)(C)CC,28.3 ± 0.6
CC[C-](C)[S+](C)OC,40.7 ± 0.6